[1,5] hydrogen shift: 5 computed examples (gas phase, no zero-point energy; closed-shell steps only; ±0.6 kcal/mol)

reaction energy, barrier in kcal/mol
C=C=NC(=C)N(N)CCC>>C=C[N-]C(=C)[N+](=N)CCC  +16  41
C=C=C=C(CCl)C(C)P>>CC#C/C(=C/Cl)C(C)P  -11  61
C=NC1C=C1/N=C/CC>>C=NC1=CC/1=N/CCC  +3  63
C/C(N)=C(/N)C#CCl>>CC(=N)C(N)=C=CCl  -9  66
CC/C=C(\C)C(=N)C=O>>C/C=C/C(C)=C(/N)C=O  -6  81